Lowest calculated barriers found (electronic energies, gas phase; reactants and products apart)

**C=[N+]=C=C(C)[O-].CPCCCS**
→ C/N=C(\SCCCPC)C(C)=O: Ea = 82 ± 4 kJ/mol   ΔE -214 ± 4 kJ/mol
→ C=N/C(CPCCCS)=C(\C)O: Ea = 136 ± 4 kJ/mol   ΔE -165 ± 4 kJ/mol
→ CPCCC(S)C/N=C/C(C)=O: Ea = 172 ± 4 kJ/mol   ΔE -209 ± 4 kJ/mol

* * *

**C/C=C(\S)C(C)(C)SC**
→ CCC(=S)C(C)(C)SC: Ea = 225 ± 3 kJ/mol   ΔE -5 ± 3 kJ/mol
→ C=CC(=S)C(C)(C)SC.[H][H]: Ea = 244 ± 3 kJ/mol   ΔE 144 ± 3 kJ/mol

* * *

**N=C=C1CSCSS1**
→ N#CC(=S)CSCS: Ea = 149 ± 2 kJ/mol   ΔE 0 ± 2 kJ/mol
→ C=C(C#N)SSCS: Ea = 162 ± 2 kJ/mol   ΔE -26 ± 2 kJ/mol
→ N=CC(=S)CSC=S: Ea = 206 ± 2 kJ/mol   ΔE 28 ± 2 kJ/mol
→ C=S.N=C1SCC1=S: Ea = 215 ± 3 kJ/mol   ΔE 130 ± 2 kJ/mol
→ N=C1SCSCC1=S: Ea = 218 ± 9 kJ/mol   ΔE -14 ± 2 kJ/mol
→ C1=NC12CSCSS2: Ea = 260 ± 2 kJ/mol   ΔE 73 ± 2 kJ/mol